Loss of ethylene, calculated reaction energy (gas phase, electronic energies; products apart; closed-shell steps only; ±2 kJ/mol)

reaction energy in kJ/mol
C=C(CC=O)C(=C)OCC → C=C.C=C(CC=O)C(C)=O: 32
CCC(C#CC(C)=O)C=O → C=C.CC(=O)C=C=CC=O: 84
C=C(C/N=N/[SiH3])OCC → C=C.CC(=O)C/N=N/[SiH3]: 35
CCCC(=O)C(F)S → C=C.C=C(O)C(F)S: 152
C=C(C)N(CC)C(=C)C → C=C.C=C(C)N=C(C)C: 57
C=CC(CC)CC(=N)F → C/C=C/CC(=N)F.C=C: 105